Lowest calculated barriers found (gas phase, no zero-point energy; reactants and products apart; from a machine-learned potential)

CC(=N)C1CO1.O=CO

| product | reaction energy (eV) | barrier (eV) |
|---|---|---|
| C[C@](N)(OC=O)[C@H]1CO1 | -0.57 ± 0.03 | 0.15 ± 0.03 |


CCCC=N.O=CO

| product | reaction energy (eV) | barrier (eV) |
|---|---|---|
| CCCC=N.O.[C-]#[O+] | 0.39 ± 0.02 | 2.00 ± 0.02 |
| CCCC(=N)C=O.O | 0.25 ± 0.02 | 3.31 ± 0.02 |


CC(=N)B(O)O.O=CO

| product | reaction energy (eV) | barrier (eV) |
|---|---|---|
| CC(N)(OC=O)B(O)O | -0.43 ± 0.03 | 0.27 ± 0.03 |
| C=C(NC(O)O)B(O)O | 0.07 ± 0.03 | 1.70 ± 0.03 |
| CC(=N)B(O)OC(O)O | 0.25 ± 0.03 | 2.00 ± 0.03 |
| CC=N.O=COB(O)O | -0.91 ± 0.03 | 2.15 ± 0.03 |
| N=C(CC(O)O)B(O)O | -0.02 ± 0.03 | 3.72 ± 0.03 |


N=CCB(O)O.O=CO

| product | reaction energy (eV) | barrier (eV) |
|---|---|---|
| NC(CB(O)O)OC=O | -0.41 ± 0.03 | 0.64 ± 0.03 |
| N=CCB(O)OC(O)O | 0.34 ± 0.03 | 2.29 ± 0.03 |
| N=CCB(O)OC=O.O | 0.44 ± 0.03 | 2.32 ± 0.03 |


C#[N+][O-].N=CCc1ccncc1

| product | reaction energy (eV) | barrier (eV) |
|---|---|---|
| C1=NOC(Cc2ccncc2)N1 | -1.85 ± 0.04 | 0.41 ± 0.04 |
| N=CCc1cc[n+](/C=N\[O-])cc1 | 0.03 ± 0.04 | 0.82 ± 0.04 |


C#[N+][O-].CC(=N)c1ccc(C)cc1

| product | reaction energy (eV) | barrier (eV) |
|---|---|---|
| Cc1ccc(C2(C)NC=NO2)cc1 | -1.71 ± 0.04 | 0.51 ± 0.04 |
| CC(=N)[C@]12C=CC(C)=C[C@H]1C=NO2 | -0.53 ± 0.04 | 0.91 ± 0.04 |
| CC(=N)C1=C[C@H]2ON=C[C@@]2(C)C=C1 | -0.44 ± 0.04 | 1.03 ± 0.04 |
| CC(=N)[C@@]12C=C[C@@](C)(C=C1)C=[N+]2[O-] | 0.58 ± 0.04 | 1.72 ± 0.10 |


C#[N+][O-].CSC(C)=N

| product | reaction energy (eV) | barrier (eV) |
|---|---|---|
| CSC1(C)NC=NO1 | -1.62 ± 0.03 | 0.59 ± 0.03 |
| CC(=N)[S+](C)/C=N\[O-] | 0.50 ± 0.02 | 0.82 ± 0.02 |
| CS/C(C)=[NH+]/C=N/[O-] | 0.19 ± 0.02 | 1.63 ± 0.02 |
| C#N.CC(=N)S(C)=O | -1.42 ± 0.03 | 2.08 ± 0.02 |


C#[N+][O-].CC=N

| product | reaction energy (eV) | barrier (eV) |
|---|---|---|
| CC1NC=NO1 | -1.81 ± 0.02 | 0.51 ± 0.02 |
| C/C=[NH+]\C=N/[O-] | -0.38 ± 0.02 | 0.88 ± 0.02 |
| C=CN[N+](=C)[O-] | 0.15 ± 0.02 | 1.99 ± 0.02 |